Calculated barriers (gas phase, no zero-point energy; closed-shell steps only; machine-learned potential)

Reactions of C/C=C(\N)C(C)(C)S
→ CCC1(N)SC1(C)C: activation energy 36.0 ± 0.6 kcal/mol
→ C=CC(N)=C(C)C.S: activation energy 63.9 ± 2.1 kcal/mol  (loss of hydrogen sulfide)
→ C[C@H]1SC(C)(C)[C@@H]1N: activation energy 68.4 ± 2.1 kcal/mol
→ CCC(=N)C(C)(C)S: activation energy 69.7 ± 0.6 kcal/mol  ([1,3] hydrogen shift)
→ C/C=C\N.CC(C)=S: activation energy 78.9 ± 0.6 kcal/mol

* * *

Reactions of CSC1=NC=C=C(O)C1(C)C
→ CSC1=NC=CC(=O)C1(C)C: activation energy 19.3 ± 0.8 kcal/mol  ([1,3] hydrogen shift)
→ CSC(/N=C\C#CO)=C(C)C: activation energy 33.6 ± 0.8 kcal/mol  (ring opening)
→ CSc1ncc(C)c(O)c1C: activation energy 42.7 ± 0.8 kcal/mol  ([1,5] shift of a group)

* * *

Reactions of OC(O)(CBr)C(=S)C(=S)CS
→ O=C(O)CBr.S=C=C(S)CS: activation energy 35.3 ± 0.8 kcal/mol
→ O.O=C(CBr)C(=S)C(=S)CS: activation energy 43.7 ± 0.8 kcal/mol  (loss of water)
→ C=S.OC(O)(CBr)C(S)=C=S: activation energy 47.8 ± 0.8 kcal/mol
→ O[C@]1(CBr)O[C@](S)(CS)C1=S: activation energy 48.9 ± 0.8 kcal/mol
→ O[C@]1(CBr)O[C@]1(S)C(=S)CS: activation energy 50.1 ± 0.8 kcal/mol
→ OC(O)(CBr)[C@]12SSC[C@H]1S2: activation energy 50.6 ± 2.1 kcal/mol
→ OC(O)(CBr)[C-]1[S+]2SCC12S: activation energy 51.4 ± 2.2 kcal/mol
→ O.O/C(=C\Br)C(=S)C(=S)CS: activation energy 67.2 ± 0.8 kcal/mol  (loss of water)

* * *

Reactions of CCN(C)C1=CNNC1
→ C=C.CN=C1CNNC1: activation energy 61.3 ± 0.7 kcal/mol  (loss of ethylene)
→ CCN(C)C1=C[NH2+]N[CH-]1: activation energy 65.5 ± 0.6 kcal/mol  (hydrogen shift)
→ CCN(C)C12CNN1C2: activation energy 72.8 ± 0.6 kcal/mol